Easiest reactions found, calculated (electronic energies, gas phase; products apart, ions in contact; closed-shell steps only)

Reactions of C[C@H](O)[C@H]1CCO[C@@]1(C)N
  CC(=N)[C@H](CCO)[C@H](C)O   barrier 49.4 ± 0.7 kcal/mol; ΔE = 9.3 ± 0.7 kcal/mol
  C=C1OCC[C@@H]1[C@H](C)O.N   barrier 72.2 ± 0.7 kcal/mol; ΔE = 22.2 ± 0.7 kcal/mol  (loss of ammonia)
  CC(=O)[C@H](CCN)[C@H](C)O   barrier 79.4 ± 0.7 kcal/mol; ΔE = 6.6 ± 0.7 kcal/mol
  C/C=C1/CCOC1(C)N.O   barrier 79.5 ± 0.7 kcal/mol; ΔE = 15.7 ± 0.7 kcal/mol  (loss of water)
  CC1(N)CCCO1.CC=O   barrier 84.9 ± 0.7 kcal/mol; ΔE = 17.2 ± 0.7 kcal/mol  (loss of acetaldehyde)


Reactions of CCC=C=C/C(=N\N)SC
  CC/C=C\C=C(/N=N)SC   barrier 37.6 ± 0.7 kcal/mol; ΔE = -5.8 ± 0.7 kcal/mol  ([1,5] hydrogen shift)
  CCCC1=CC1(N=N)SC   barrier 55.3 ± 0.7 kcal/mol; ΔE = 24.6 ± 0.7 kcal/mol


Reactions of CC(C)(O)C(O)CO
  C=C(C)C(O)CO.O   barrier 69.2 ± 0.3 kcal/mol; ΔE = 18.3 ± 0.3 kcal/mol  (loss of water)
  CC(C)(O)/C=C/O.O   barrier 79.1 ± 0.3 kcal/mol; ΔE = 15.6 ± 0.3 kcal/mol  (loss of water)
  CC(C)O.O=CCO   barrier 95.7 ± 0.3 kcal/mol; ΔE = 19.8 ± 0.3 kcal/mol
  CC(C)=O.OCCO   barrier 97.9 ± 0.3 kcal/mol; ΔE = 15.7 ± 0.3 kcal/mol  (loss of acetone)


Reactions of CC(C)(C[OH2+])c1ccc(Cl)cc1
  C.C[C+](CO)c1ccc(Cl)cc1   barrier 42.4 ± 0.8 kcal/mol; ΔE = 7.3 ± 0.8 kcal/mol  (loss of methane)


Reactions of CC1=CCC(C)(N=O)C1
  C[C@@]12C=C[C@@](C)(C1)NO2   barrier 35.2 ± 0.6 kcal/mol; ΔE = -1.5 ± 0.6 kcal/mol
  C=C(C)C1CC(C)=NO1   barrier 44.8 ± 0.6 kcal/mol; ΔE = -9.5 ± 0.6 kcal/mol  ([3,7] sigmatropic shift)
  C=C1C[C@]2(C)C[C@H]1N2O   barrier 46.0 ± 0.6 kcal/mol; ΔE = 10.4 ± 0.6 kcal/mol


Reactions of COS[C@H](CPC)O[C@H](C)O
  CC=O.COSC(O)CPC   barrier 46.1 ± 0.8 kcal/mol; ΔE = 11.8 ± 0.8 kcal/mol  (loss of acetaldehyde)
  COS.CP/C=C/OC(C)O   barrier 53.5 ± 0.8 kcal/mol; ΔE = 22.8 ± 0.8 kcal/mol
  CO.CPCC(=S)OC(C)O   barrier 57.4 ± 0.8 kcal/mol; ΔE = -14.2 ± 0.8 kcal/mol  (loss of methanol)
  C=CO.COSC(O)CPC   barrier 66.9 ± 0.8 kcal/mol; ΔE = 21.1 ± 0.8 kcal/mol
  C=COC(CPC)SOC.O   barrier 69.8 ± 0.8 kcal/mol; ΔE = 21.0 ± 0.8 kcal/mol  (loss of water)
  C.COSC(CPC)OC=O   barrier 82.0 ± 0.8 kcal/mol; ΔE = -0.4 ± 0.8 kcal/mol  (loss of methane)
  C.C[C@H](O)O[C@H]1CP(C)OS1   barrier 88.8 ± 0.8 kcal/mol; ΔE = -23.5 ± 0.8 kcal/mol  (loss of methane)


Reactions of C=C=C1OCC[C@H](C)[C@@H]1C
  C=CCCO/C(C=C)=C/C   barrier 55.6 ± 0.5 kcal/mol; ΔE = 3.8 ± 0.4 kcal/mol
  C=CC(C)CCOC#CC   barrier 60.3 ± 0.4 kcal/mol; ΔE = 27.3 ± 0.4 kcal/mol
  CC#C[C@@H](C)[C@@H](C)CC=O   barrier 69.8 ± 0.4 kcal/mol; ΔE = -3.4 ± 0.4 kcal/mol
  C=C=C(O)[C@@H](C)[C@@H](C)C=C   barrier 77.2 ± 0.4 kcal/mol; ΔE = 11.1 ± 0.4 kcal/mol


Reactions of OCC1=CCOP1
  OCc1ccop1.[H][H]   barrier 39.7 ± 0.5 kcal/mol; ΔE = 10.1 ± 0.5 kcal/mol  (loss of hydrogen)
  OC[C@H]1[C@@H]2COP12   barrier 53.5 ± 2.1 kcal/mol; ΔE = 13.8 ± 0.5 kcal/mol
  O=CCC(=P)CO   barrier 66.4 ± 0.5 kcal/mol; ΔE = 17.1 ± 0.5 kcal/mol
  C=C1POCC1O   barrier 68.5 ± 0.5 kcal/mol; ΔE = 1.6 ± 0.5 kcal/mol  ([1,3] shift of a group)
  C=C=CCOPO   barrier 73.2 ± 0.5 kcal/mol; ΔE = 7.8 ± 0.5 kcal/mol
  C1CC2(CO2)PO1   barrier 73.5 ± 0.5 kcal/mol; ΔE = 12.2 ± 0.5 kcal/mol
  C1=CCOP=1.CO   barrier 102.3 ± 2.1 kcal/mol; ΔE = 75.3 ± 0.5 kcal/mol  (loss of methanol)


Reactions of FC1=C[C@H]2O[C@H]2[C@H]1Cl
  O=C/C=C\C(F)=C\Cl   barrier 47.1 ± 0.6 kcal/mol; ΔE = -8.9 ± 0.6 kcal/mol
  O=C1CC=C(F)C1Cl   barrier 50.8 ± 2.1 kcal/mol; ΔE = -26.9 ± 0.6 kcal/mol
  FC1(Cl)C=COC=C1   barrier 51.5 ± 2.1 kcal/mol; ΔE = -21.5 ± 0.6 kcal/mol
  FC1=CC(Cl)OC=C1   barrier 52.1 ± 2.1 kcal/mol; ΔE = -18.5 ± 0.6 kcal/mol
  FC1=C(Cl)COC=C1   barrier 72.4 ± 0.6 kcal/mol; ΔE = -11.8 ± 0.6 kcal/mol


Reactions of CCC[C@H]1C[C@@]1(C)F
  CCC/C=C(/C)CF   barrier 67.3 ± 2.1 kcal/mol; ΔE = -4.2 ± 0.6 kcal/mol
  CCC/C(C)=C(/C)F   barrier 71.5 ± 0.6 kcal/mol; ΔE = -9.5 ± 0.6 kcal/mol
  C=C(CCC)C(C)F   barrier 72.2 ± 0.6 kcal/mol; ΔE = -7.0 ± 0.6 kcal/mol
  CCCC1C=C1C.F   barrier 76.0 ± 0.6 kcal/mol; ΔE = 37.0 ± 0.6 kcal/mol  (loss of hydrogen fluoride)


Reactions of CC/C(=C\O)C(C)N
  C/C=C(\C=O)C(C)N.[H][H]   barrier 64.6 ± 0.6 kcal/mol; ΔE = 25.6 ± 0.6 kcal/mol  (loss of hydrogen)
  C/C=C(\C=O)CC.N   barrier 67.4 ± 0.6 kcal/mol; ΔE = 4.9 ± 0.6 kcal/mol  (loss of ammonia)
  CC[C@H](C=O)[C@H](C)N   barrier 67.4 ± 0.6 kcal/mol; ΔE = -6.2 ± 0.6 kcal/mol  ([1,3] hydrogen shift)
  C.C=C(C=O)C(C)N   barrier 67.9 ± 0.6 kcal/mol; ΔE = 9.9 ± 0.6 kcal/mol  (loss of methane)
  C=C/C(=C/O)CC.N   barrier 76.2 ± 0.6 kcal/mol; ΔE = 12.7 ± 0.6 kcal/mol  (loss of ammonia)


Reactions of C=C=C(C)C(=N)C(=C)CC
  C=C(C#N)CC.C=C=CC   barrier 104.3 ± 2.1 kcal/mol; ΔE = 9.9 ± 0.7 kcal/mol